Calculated relative energies of isomers, kcal/mol (electronic energies, gas phase; best shapes found; ±0.6 kcal/mol)

isomer,energy
C[C@@H]1S[C@@H]1C1CCCC1,0.0
CCC(=S)C1CCCC1,0.3
C/C=C(/S)C1CCCC1,4.1
C=C/C(S)=C/CCCC,15.4
C=C/C(S)=C\CCCC,17.3

isomer,energy
CC[SiH2]CC1(Cl)CN=C(C)O1,0.0
CC[SiH2]/C=C(\Cl)CNC(C)=O,1.7
CC[SiH2]CC1=CNC(C)(Cl)O1,10.9
C=C1NCC(Cl)(C[SiH2]CC)O1,15.5

isomer,energy
CCC(/N=C/N)=C(\F)C(O)Br,0.0
CC/C(=N\CN)C(F)(Br)C=O,14.5
CC/C(=N/CN)C(F)(Br)C=O,16.2
CCC1=C(F)C(Br)ON1CN,40.1

isomer,energy
C=CC1(C)S/C1=C\C,0.0
CC#CS/C(C)=C/C,10.2
C/C=C(\C)C1=C(C)S1,14.7

isomer,energy
CC1=CC(N)CO1,0.0
CC1C=C(N)CO1,1.2
C=C1COCC1N,9.9
N[C@H]1C[C@@H]2C[C@@H]2O1,13.2
N[C@@H]1CO[C@H]2C[C@@H]12,19.7
CO[C@H]1C[C@H]1C=N,28.3
N=CCOC1CC1,29.7
[NH3+][C@@H]1CO[C@H]2C[C-]12,90.9

isomer,energy
C=NC1C=NCC=N1,0.0
C=NC1CN=CC=N1,0.9
C=NC1=NC2CN2C1,10.8
C=NC1=NC2[CH-][NH+]2C1,60.3

isomer,energy
CCC1=C(C)CCC1(C)O,0.0
CC/C(C)=C(/CC)C(C)=O,7.7
CC/C=C(\C)CCC(C)=O,8.1
CC[C@@]12O[C@]1(C)CC[C@H]2C,8.4

isomer,energy
C[C@@H](F)[C@]1(C)C=NCO1,0.0
C/C(F)=C(C)/C=N\CO,15.9
C=C(/C=N\CO)C(C)F,20.5

isomer,energy
CON(C)CC=O,0.0
CON(C)/C=C\O,4.1
CON(C)C1CO1,19.8
CO/[N+](C)=C/C[O-],46.9

isomer,energy
CSC1(C)OCCCC1=O,0.0
CS[C@@]1(C)OCC[C@H]1C=O,5.6
CS/C(C)=C(/O)CCC=O,8.1
C=CCC(=O)C(C)(O)SC,11.9